Loss of chloride: 6 computed examples (electronic energies, gas phase; products in contact; closed-shell steps only)

barrier, reaction energy in kJ/mol
- CC[C@H](C(N)N)[C@@](C)(S)Cl → CC/C(=C(/C)S)C(N)[NH3+].[Cl-]: 270 ± 3, 4 ± 3
- NCCCCl → C1C[NH2+]C1.[Cl-]: 271 ± 1, 67 ± 1
- N/C(OCCO)=C1/NC1OCl → NC(=C=[NH+]C=O)OCCO.[Cl-]: 127 ± 9, 16 ± 9
- CC1=C(Cl)CC(C)(C)CN1 → CC1=[NH+]CC(C)(C)C=C1.[Cl-]: 341 ± 3, 110 ± 3
- C[Si@H]1CN(S)[C@@](C)(CCl)C1 → C[SiH]1CC2(C)C[N+]2(S)C1.[Cl-]: 174 ± 3, 163 ± 3
- N#C[C@H]1C[C@H]2N[C@@]12N(Cl)Cl → N#CC1CC=[NH+]/C1=N\Cl.[Cl-]: 112 ± 9, -35 ± 9